Computed activation energies (electronic energies, gas phase; from a machine-learned potential, ±0.013 eV)

{"reactant": "CC1(C)C=CC1=O", "reactions_ev": [{"product": "CC(C)=CC=C=O", "barrier": 1.35, "type": "ring opening"}, {"product": "C[C@]12C[C@H]1C=C2O", "barrier": 3.39}, {"product": "C[C@]12C[C@H]1CC2=O", "barrier": 3.64}, {"product": "CC1(C)C2=CC21O", "barrier": 4.48}]}